Calculated reaction path (gas phase, electronic energies; ±0.6 kcal/mol)

COC(CO)CCN → CO.NC/C=C\CO (loss of methanol)

21
reactant, positions in Å
C -1.32 0.28 -2.37
O -0.14 0.44 -1.61
C -0.00 -0.52 -0.58
C 1.49 -0.57 -0.31
O 1.73 -1.48 0.75
C -0.84 -0.16 0.65
C -0.40 1.12 1.36
N 0.60 0.94 2.42
H -1.31 1.05 -3.14
H -2.22 0.40 -1.77
H -1.34 -0.71 -2.85
H -0.32 -1.50 -0.95
H 1.99 -0.89 -1.23
H 1.84 0.44 -0.06
H 2.66 -1.70 0.76
H -1.88 -0.06 0.31
H -0.83 -1.00 1.35
H -1.26 1.61 1.80
H 0.00 1.82 0.62
H 0.15 0.54 3.23
H 1.29 0.26 2.13

21
transition state, 68.9 kcal/mol above the reactant
C -1.50 -0.16 -2.55
O -0.62 0.50 -1.67
C 0.01 -0.56 -0.25
C 1.47 -0.29 -0.46
O 2.16 -0.93 0.61
C -0.77 0.10 0.73
C -0.16 1.06 1.72
N 0.46 0.46 2.91
H -2.05 0.58 -3.15
H -2.23 -0.77 -2.01
H -0.94 -0.80 -3.23
H -0.34 -1.52 -0.63
H 1.79 -0.68 -1.43
H 1.65 0.79 -0.46
H 3.10 -0.83 0.46
H -1.09 0.70 -0.51
H -1.62 -0.47 1.09
H -0.93 1.74 2.07
H 0.59 1.68 1.24
H -0.24 -0.05 3.43
H 1.14 -0.23 2.60

21
product, 14.2 kcal/mol relative to the reactant
C -1.92 0.69 -2.74
O -1.13 1.44 -1.84
C 0.16 -1.01 -0.03
C 1.58 -0.66 -0.37
O 2.39 -0.97 0.76
C -0.54 -0.38 0.93
C 0.01 0.72 1.79
N 0.53 0.25 3.08
H -2.25 1.37 -3.52
H -2.81 0.27 -2.25
H -1.36 -0.12 -3.20
H -0.29 -1.85 -0.55
H 1.90 -1.23 -1.25
H 1.66 0.40 -0.62
H 3.30 -0.77 0.53
H -0.88 0.86 -1.12
H -1.54 -0.73 1.15
H -0.77 1.45 1.99
H 0.81 1.24 1.28
H -0.20 -0.22 3.60
H 1.24 -0.45 2.89

Changing bonds at start, saddle and product (Å; atoms numbered as listed): O2-C3 1.42, 1.88, 3.31; C6-H16 1.09, 1.42, 2.42; O2-H16 2.64, 1.26, 0.96